Calculated reaction energies (gas phase, no zero-point energy; closed-shell steps only; ±3 kJ/mol)

Cc1c[cH:2]c([SiH2]OC[SiH3:1])c[cH:3]1 → CC1=C[CH2:2]C2=C[CH:3]1[SiH2:1]CO[SiH2]2 (rearrangement): broken Si1–H4; formed Si1–C3, C2–H4; energy change +96 kJ/mol

Cc1ccc([SiH2][O:2][CH2:1][SiH3:3])cc1 → Cc1ccc([SiH2][O:2][SiH2:3][CH3:1])cc1 (rearrangement): broken C1–O2, Si3–H4; formed C1–H4, O2–Si3; energy change -228 kJ/mol

Cc1c[cH:3]c([SiH2:1]OC[SiH3])c[cH:2]1 → CC1=C[C@H:3]2C(=C[CH2:2]1)[Si@@H:1]2OC[SiH3] (rearrangement): broken Si1–H4; formed Si1–C3, C2–H4; energy change +235 kJ/mol